Calculated relative energies of isomers, kJ/mol (gas phase, electronic energies; best shapes found; from a machine-learned potential, ±3 kJ/mol)

isomer,energy
C#C/C(C)=N\C=P/CC,0
C#C/C(C)=N\C=P\CC,3
C#CC1(C)N=CP1CC,11